Isomers by computed energy, kcal/mol (electronic energies, gas phase; best shapes found; from a machine-learned potential, ±0.5 kcal/mol)

C=C1CCN=N1 < C=NN=C1CC1 < C=C1C[N+](=C)[N-]1
0, 35, 39

CO/C=C/C=C\N < COC/C=C\C=N < CO[C@@H]1C[C@H]1C=N < CO[C@@H]1C[C@@H]1C=N < NC/C=C/C1CO1 < CO[C@@H]1C=C[C@@H]1N
0, 6, 10, 11, 12, 17

O=C1SC2CC=C12 ≈ O=CCC=C=C=S < C=CC1=COC1=S < S=C1OC2CC=C12 < SC1=C2C=CC2O1
0, 0, 4, 33, 48

C=C(C)/C=C/C(C)(C)C < C=C/C=C\CC(C)(C)C < C=CC/C=C/C(C)(C)C < CC(C)(C)/C=C/C1CC1 < CC(C)C/C=C/C1CC1 < CCC=C=CC(C)(C)C < CC(C)(C)CC=C1CC1
0, 3, 7, 12, 14, 15, 22

CC1=NC=CC(S)N1 < CC1(S)N=CC=CN1 < CC1([S-])NC=CC=[NH+]1 < C/C(S)=N/C=C\C=N < CC1([S-])N=CCC=[NH+]1
0, 6, 17, 19, 33

CP1C[C@@]1(Cl)[C@H](N)F < CP(CF)/C(Cl)=C\N < CP(CF)C(Cl)C=N < C[PH](CF)=C(Cl)C=N
0, 4, 6, 32